Computed reactions and their energies (gas phase, electronic energies; products apart; closed-shell steps only; from a machine-learned potential, ±0.6 kcal/mol)

From CC(N)CC(C)(C)N
→ C=CCC(C)(C)N.N: energy change +15.8 kcal/mol
→ C=C(C)N.CC(C)N: energy change +18.4 kcal/mol
→ CC(C)=N.CC(C)N: energy change +14.6 kcal/mol
→ CC(C)(C)N.CC=N: energy change +16.8 kcal/mol
→ C.C/C(N)=C/C(C)N: energy change +13.3 kcal/mol

---

From C[BH-](Cl)C1=[O+]CC1
→ CC1(BCl)CCO1: energy change -14.9 kcal/mol
→ C=C.C[BH-](Cl)C#[O+]: energy change -17.7 kcal/mol
→ C=C(Cl)BC.C=O: energy change +15.8 kcal/mol

---

From C[C@@H]1COC[C@H]1N
→ CC1=CCOC1.N: energy change +12.9 kcal/mol
→ C=C(C)C(N)CO: energy change +5.6 kcal/mol
→ C=C(N)C(C)CO: energy change +1.8 kcal/mol
→ COCC(C)C=N: energy change +13.0 kcal/mol
→ CCCOCC=N: energy change +12.3 kcal/mol

---

From FC1(F)CNCCO1
→ F.FC1=CNCCO1: energy change +27.7 kcal/mol
→ FC1(F)C[NH2+]C[CH-]O1: energy change +72.8 kcal/mol
→ O=C(F)CNCCF: energy change +3.0 kcal/mol
→ C=CNCC(O)(F)F: energy change +5.0 kcal/mol
→ FCC1(F)NCCO1: energy change +7.4 kcal/mol
→ OCCNC=C(F)F: energy change +30.0 kcal/mol
→ [CH2-][NH+]1CCOC1(F)F: energy change +72.0 kcal/mol